Loss of hydrogen sulfide, calculated barrier and reaction energy (gas phase, electronic energies; products apart; closed-shell steps only; machine-learned potential, ±0.6 kcal/mol)

(barrier, reaction energy; kcal/mol)
- C=C(C)C(O)(S)N=C(N)N → C=C(C)/C(O)=N\C(=N)N.S: 22, +11
- C/N=C(/O)S → CN=C=O.S: 40, +2
- CS/C(Br)=C(\C)C(O)(F)S → CS/C(Br)=C(\C)C(=O)F.S: 40, -1
- C[C@]1(Cl)CN=C1[C@H](N)S → CC1(Cl)CN=C1C=N.S: 44, +17
- C=C=C(F)C(C)(O)S → C=C=C(F)C(C)=O.S: 44, +7
- C=C=C(F)C(C)(O)S → C#C/C(F)=C(/C)O.S: 52, +15
- N[C@]1([C@@H](O)S)CO1 → NC1(C=O)CO1.S: 53, +14
- CC(C)=C(Cl)C(C)S → C=C(C)/C(Cl)=C\C.S: 60, +21
- CC(C)CC(C)S → C/C=C/C(C)C.S: 66, +20
- CC(C)CC(C)S → C=CCC(C)C.S: 67, +22
- C=CCC(S)C1CC1 → C=C/C=C/C1CC1.S: 68, +15
- C=C(N)C(N)CCS → C=CC(N)C(=C)N.S: 72, +21